Calculated reactions, lowest barriers found (electronic energies, gas phase; products in contact; machine-learned potential, ±2 kJ/mol)

product, barrier, reaction energy (kJ/mol)

C=C=C(O)/C=C/Br
C=C1C(O)=CC1Br	129	-42  (ring closure (ring of 4))
C#C/C(O)=C\CBr	201	-7  ([1,5] hydrogen shift)
C=C1C(=O)C1CBr	240	+35


C/N=C1\S/C(=N/N)C(=O)C1C
C/N=C1\SC(N=N)=C(O)C1C	62	+51  ([1,5] hydrogen shift)
CN=C=C(C)C(=O)/C(S)=N\N	267	+124
C=C/C(=N/C)SC(=C=O)NN	337	+211
C=C/C(=N/C)S/C(C=O)=N/N	349	+131


OCC(Cl)C[S-]
OCC1CS1.[Cl-]	43	-11  (loss of chloride)
OCCC=S.[Cl-]	161	-13  (loss of chloride)
O/C=C/CS.[Cl-]	169	-39  (loss of chloride)
O/C=C\CS.[Cl-]	172	-24  (loss of chloride)
OC[C-](Cl)CS	220	+192  ([1,3] hydrogen shift)